Isomers by computed energy, kJ/mol (electronic energies, gas phase; best shapes found; ±3 kJ/mol)

C[C@]12SSCN=C1CC[C@H]2F  0
C[C@]12C[C@H](F)[C@@]1(C)SSC=N2  65
C=C(F)C1(C)SSCN=C1C  73
C[C@]1(F)[C@]2(C)N=CSS[C@]12C  93
C=C(F)C1(C)SSCNC1=C  102
C=C(F)C(C)(S)/C(C)=N\C=S  151